Calculated reaction energies (electronic energies, gas phase; reactants and products apart; closed-shell steps only; machine-learned potential, ±0.7 kcal/mol)

reaction, reaction energy (kcal/mol)
C=C1CC(=N)N(C)C1(N)O -> C=C1CC(=N)N(C)C1=O.N | -8
C=C1CC(=N)N(C)C1(N)O -> C=C1CC(=N)N(C)C1=N.O | 3
C=C1CC(=N)N(C)C1(N)O -> C=C(CC(=N)NC)C(=N)O | 3
C=C1CC(=N)N(C)C1(N)O -> C=NC(=N)C/C(C)=C(\N)O | 18
C=C1CC(=N)N(C)C1(N)O -> C=C(CC#N)C(N)(O)NC | 11
N/C=C1\CSC(S)=C1Cl -> N/C=C1\C[SH+]C([S-])=C1Cl | 36
N/C=C1\CSC(S)=C1Cl -> NCC1=C(Cl)C(=S)SC1 | -6
C/C(Cl)=C\CF.C/N=C(\O)F -> CN(C(=O)F)C(C)(Cl)CCF | -37
C/C(Cl)=C\CF.C/N=C(\O)F -> CN[C@](O)(F)[C@](C)(Cl)/C=C/F | -17
C=C(C)O/C=C\C -> C=C=C.CCC=O | 24
C=C(C)O/C=C\C -> C=CC.C=CC=O | 12